Calculated barriers (electronic energies, gas phase; relative to separate molecules; closed-shell steps only; from a machine-learned potential)

Reactions of CCN(SC)C(C)CF

| product | barrier (kJ/mol) |
|---|---|
| C=CCF.CCNSC | 307 ± 3 |
| C=C.CSNC(C)CF | 314 ± 3 |

* * *

Reactions of CO[C@@H]1CC[C@H]1CC=O

| product | barrier (kJ/mol) |
|---|---|
| C=CCC=O.C=COC | 278 ± 9 |
| C=CCCC(C=O)OC | 299 ± 2 |
| CO.O=CCC1=CCC1 | 322 ± 2 |
| COCCC/C=C/C=O | 350 ± 2 |

* * *

Reactions of C#CSSNC.CNSB(C)O

| product | barrier (kJ/mol) |
|---|---|
| CNSS/C=C/OB(C)SNC | 263 ± 4 |

* * *

Reactions of CC1(CS)CCN1

| product | barrier (kJ/mol) |
|---|---|
| C=C(C)CS.C=N | 259 ± 9 |
| C=C.CC(=N)CS | 330 ± 2 |
| C[C-]1CSCC[NH2+]1 | 370 ± 3 |

* * *

Reactions of COC(C=O)(CS)CPO

| product | barrier (kJ/mol) |
|---|---|
| COC1(CS)COP(O)C1 | 173 ± 3 |
| CO[C@@]1(CPO)CS[C@H]1O | 208 ± 3 |
| COC(C=O)(C=P)CS.O | 275 ± 3 |
| CO[C@@]1(CS)CP(O)[C@H]1O | 298 ± 3 |
| C=O.COC1(CPO)CS1 | 302 ± 3 |
| COC(C)(C=O)CS.O=P | 333 ± 3 |
| C=S.COC(C=O)CPO | 434 ± 3 |

* * *

Reactions of CC(=O)OC1=[NH+]C=CC1C(C)(C)C

| product | barrier (kJ/mol) |
|---|---|
| CC(=O)OC1(C(C)(C)C)C=CC=[NH+]1 | 136 ± 4 |
| CC(=O)OC1=[NH+]C=CC1CC(C)C | 214 ± 4 |